Computed reactions, easiest found (gas phase, no zero-point energy; products apart; closed-shell steps only; from a machine-learned potential, ±0.6 kcal/mol)

# CNP/N=C/N(C)N
  C=N.CN(N)CN=P   Ea = 58.8 kcal/mol   energy change 53.2 kcal/mol
  CN(N)C#N.CNP   Ea = 67.5 kcal/mol   energy change 31.4 kcal/mol
  C=N/C=N/PNC.N   Ea = 82.8 kcal/mol   energy change 1.8 kcal/mol  (loss of ammonia)